Calculated start, saddle point and product (gas phase, no zero-point energy; from a machine-learned potential, ±3 kJ/mol)

C=CCOC(=O)C[SiH3] → CC1CO/C(=C/[SiH3])O1

18
reactant, positions in Å
C 0.0 -2.2 -2.7
C 0.2 -1.8 -1.5
C -0.9 -1.6 -0.5
O -1.1 -0.2 -0.2
C -0.3 0.3 0.8
O 0.6 -0.4 1.3
C -0.5 1.7 1.1
Si 1.0 2.5 1.9
H 0.8 -2.4 -3.4
H -1.0 -2.5 -3.1
H 1.2 -1.5 -1.1
H -0.7 -2.1 0.4
H -1.9 -1.9 -1.0
H -0.8 2.2 0.2
H -1.3 1.8 1.8
H 2.2 2.2 1.0
H 1.3 2.0 3.2
H 0.8 4.0 1.9

18
transition state, 245 kJ/mol above the reactant
C 0.0 -0.5 -1.6
C 0.1 -1.6 -0.8
C -1.0 -2.0 0.0
O -1.5 -0.8 0.7
C -0.4 -0.1 1.0
O 0.7 -0.7 1.2
C -0.4 1.3 0.6
Si 1.0 2.4 1.0
H 0.9 -0.3 -2.3
H -0.9 -0.4 -2.1
H 1.1 -2.2 -0.7
H -0.8 -2.8 0.8
H -1.9 -2.3 -0.6
H -0.0 0.5 -0.8
H -1.4 1.7 0.4
H 2.2 1.8 0.3
H 1.3 2.5 2.4
H 0.8 3.7 0.5

18
product, +31 kJ/mol relative to the reactant
C 0.2 -0.9 -2.1
C 0.2 -1.4 -0.7
C -1.2 -1.7 -0.1
O -1.6 -0.4 0.4
C -0.5 0.3 0.7
O 0.6 -0.4 0.2
C -0.4 1.4 1.4
Si 1.1 2.4 1.7
H 1.1 -0.5 -2.4
H -0.2 -1.7 -2.8
H 0.8 -2.3 -0.6
H -1.2 -2.4 0.7
H -2.0 -2.0 -0.9
H -0.5 -0.1 -2.2
H -1.4 1.8 1.7
H 2.2 1.9 0.9
H 1.5 2.4 3.1
H 0.9 3.8 1.3

Changing bonds at start, saddle and product (Å; atoms numbered as listed): C7–H14 1.09, 1.72, 3.84; C1–H14 5.42, 1.24, 1.09; C2–O6 3.15, 2.28, 1.44


B/C(=C\CCC)C(F)F → BF.CCCC=C=CF

20
reactant, positions in Å
B 1.2 1.1 1.7
C 1.4 0.4 0.3
C 0.4 0.3 -0.6
C -0.9 0.9 -0.6
C -1.9 -0.1 0.0
C -2.0 -1.4 -0.7
C 2.7 -0.2 0.1
F 2.8 -0.8 -1.2
F 3.7 0.7 0.1
H 2.0 0.9 2.5
H 0.2 1.8 1.9
H 0.7 -0.3 -1.5
H -1.3 1.2 -1.6
H -0.9 1.8 0.0
H -2.9 0.4 0.1
H -1.7 -0.3 1.1
H -2.3 -1.2 -1.8
H -2.8 -2.1 -0.3
H -1.1 -2.0 -0.7
H 3.0 -0.9 0.8

20
transition state, 117 kJ/mol above the reactant
B 1.6 1.2 1.3
C 1.3 0.3 0.0
C 0.3 0.1 -0.9
C -1.0 0.7 -0.6
C -1.9 -0.2 0.2
C -2.2 -1.5 -0.4
C 2.6 -0.2 -0.2
F 3.2 -0.1 -1.3
F 3.1 1.4 0.9
H 1.6 0.5 2.4
H 1.0 2.2 1.4
H 0.5 -0.5 -1.8
H -1.5 0.9 -1.6
H -0.9 1.7 -0.1
H -2.8 0.3 0.4
H -1.4 -0.3 1.2
H -2.7 -1.4 -1.4
H -2.8 -2.2 0.2
H -1.2 -2.1 -0.6
H 3.2 -0.7 0.6

20
product, +20 kJ/mol relative to the reactant
B 1.7 1.4 1.9
C 1.6 -0.3 -0.9
C 0.3 -0.5 -1.2
C -0.8 0.5 -0.9
C -1.7 -0.1 0.3
C -2.5 -1.3 -0.1
C 2.8 -0.1 -0.7
F 3.6 0.6 -1.5
F 2.8 2.0 1.9
H 1.6 0.2 2.2
H 0.7 2.0 1.5
H 0.0 -1.4 -1.7
H -1.4 0.7 -1.7
H -0.4 1.4 -0.6
H -2.4 0.7 0.5
H -1.1 -0.3 1.1
H -3.1 -1.2 -1.0
H -3.1 -1.7 0.7
H -1.8 -2.2 -0.4
H 3.3 -0.4 0.2

Bond lengths, start to saddle to product (Å; atoms in order): B1–C2 1.54, 1.63, 3.23; C7–F9 1.37, 2.02, 3.29; B1–F9 3.00, 1.54, 1.32


CCC(N)(CC=S)SC → C=CS.CCC(=N)SC

22
reactant, positions in Å
C 0.5 -0.6 -2.0
C -0.5 0.2 -1.0
C -0.1 0.2 0.4
N 0.3 -1.1 0.8
C 0.9 1.3 0.8
C 2.2 1.2 0.1
S 3.5 0.4 0.6
S -1.5 0.7 1.5
C -2.7 -0.6 1.1
H 0.1 -0.4 -3.0
H 1.5 -0.2 -1.9
H 0.4 -1.6 -1.7
H -1.5 -0.2 -1.1
H -0.6 1.2 -1.4
H 0.5 -1.1 1.8
H 1.1 -1.4 0.4
H 0.5 2.3 0.6
H 1.1 1.2 1.9
H 2.3 1.6 -0.9
H -3.4 -0.6 1.9
H -2.2 -1.6 1.2
H -3.2 -0.5 0.2

22
transition state, 134 kJ/mol above the reactant
C 0.1 -0.4 -2.3
C -0.8 0.1 -1.2
C -0.4 -0.2 0.2
N 0.6 -1.1 0.5
C 1.2 2.1 0.7
C 2.3 1.3 0.4
S 2.9 0.1 1.4
S -1.3 0.3 1.6
C -2.4 -1.1 1.8
H -0.3 -0.0 -3.2
H 1.1 0.1 -2.1
H 0.2 -1.5 -2.3
H -1.8 -0.4 -1.3
H -1.0 1.2 -1.2
H 1.4 -0.9 1.2
H 1.1 -1.5 -0.4
H 0.8 2.8 -0.0
H 0.7 2.0 1.6
H 2.8 1.5 -0.5
H -3.0 -0.9 2.6
H -1.8 -2.0 2.0
H -3.0 -1.3 0.9

22
product, +27 kJ/mol relative to the reactant
C -0.0 -0.3 -2.4
C -1.1 0.2 -1.4
C -1.1 -0.5 -0.1
N -0.4 -1.5 0.2
C 1.4 1.8 0.7
C 2.6 1.2 0.4
S 2.9 -0.5 0.7
S -2.2 0.2 1.0
C -1.9 -0.9 2.4
H -0.1 0.3 -3.4
H 1.0 -0.2 -2.0
H -0.2 -1.3 -2.7
H -2.1 0.1 -1.9
H -0.9 1.3 -1.2
H 1.7 -0.9 1.1
H 0.2 -1.8 -0.6
H 1.3 2.9 0.4
H 0.6 1.3 1.1
H 3.4 1.7 -0.1
H -2.6 -0.5 3.2
H -0.9 -0.8 2.8
H -2.2 -1.9 2.2

Bond lengths, start to saddle to product (Å; atoms in order): C3–C5 1.56, 2.81, 3.50; N4–H15 1.01, 1.13, 2.35; S7–H15 3.58, 1.81, 1.34